Reactions found by calculation (gas phase, electronic energies; relative to separate molecules; from a machine-learned potential, ±0.6 kcal/mol)

reactant: N#CC[CH:1]=[C:2]=O.O[BH2:3]
product: N#CC[CH:1]([CH:2]=O)[BH:3]O
bonds: broken B3-H4; formed C1-B3, C2-H4
reaction energy: -36.6 kcal/mol
barrier: 16.0 kcal/mol

reactant: N#CCC=[C:1]=[O:2].O[BH2:3]
product: N#CC/C=[CH:1]\[O:2][BH:3]O
bonds: broken B3-H4; formed C1-H4, O2-B3
reaction energy: -57.8 kcal/mol
barrier: 16.7 kcal/mol

reactant: O=C=CC[C:1]#[N:2].O[BH2:3]
product: O=C=CC/[CH:1]=[N:2]/[BH:3]O
bonds: broken B3-H4; formed C1-H4, N2-B3
reaction energy: -30.5 kcal/mol
barrier: 22.3 kcal/mol

reactant: B[OH:3].N#CC[CH:1]=[C:2]=O
product: B[O:3][C:2](=O)[CH2:1]CC#N
bonds: broken O3-H4; formed C1-H4, C2-O3
reaction energy: -32.5 kcal/mol
barrier: 40.5 kcal/mol

reactant: B[OH:3].O=C=CC[C:1]#[N:2]
product: B[O:3][C:1](CC=C=O)=[NH:2]
bonds: broken O3-H4; formed C1-O3, N2-H4
reaction energy: -4.0 kcal/mol
barrier: 50.7 kcal/mol